Loss of hydrogen cyanide, calculated (gas phase, electronic energies; products apart; closed-shell steps only; ±0.7 kcal/mol)

(reaction energy, barrier; kcal/mol)
- C=NC1C=CCC1 → C#N.C1=CCCC1: 2.5, 46.2
- CC1=C(CC#N)CNCC1 → C#N.C=C1CCNCC1=C: 30.6, 62.1
- C=C(C)C(F)(OC=N)C(=C)N → C#N.C=C(C)[C@]1(F)O[C@]1(C)N: 12.1, 44.1
- CC/C=C(\F)C=N → C#N.CC/C=C\F: 14.0, 107.2
- CC1=CC(C#N)C(=O)CC1=O → C#N.C=C1C=CC(=O)CC1=O: 23.6, 89.5
- N=CC(/C=C/[SiH2]O)CCN → C#N.NCCC/C=C/[SiH2]O: 10.1, 102.2
- C=NO[C@H](Cl)[C@H](O)OC → C#N.CO[C@@H](O)[C@H](O)Cl: -26.4, 53.6
- CC(=O)C(Cl)N(C)C=N → C#N.CNC(Cl)C(C)=O: 12.1, 68.3
- C#CC(C=N)N(C)N → C#N.C=C=CN(C)N: 5.6, 40.6
- C=NN(C)C1=C(SC#N)C1 → C#N.C=NN(C)C1=CC1=S: 3.2, 50.5